Calculated reactions (gas phase, electronic energies; relative to separate molecules; closed-shell steps only; machine-learned potential)

reaction, barrier (kcal/mol)
CC[C@H](O)[C@@H]1OON(C)C1=O>>CC[C@H](O)[C@H]([O-])C(=O)[N+](C)=O,10.4 ± 2.1
CC[C@H](O)[C@@H]1OON(C)C1=O>>C=NC(=O)[C@@H](OO)[C@@H](O)CC,56.5 ± 2.1
C#C[C@H](O)[C@@H]1O[C@H]1CCF>>C#CC(O)C(=O)CCCF,61.4 ± 2.1
C#C[C@H](O)[C@@H]1O[C@H]1CCF>>C#CC(O)CC(=O)CCF,63.9 ± 2.1
OC1=CCN1.S=C1C=CC1>>O=C1NCC1C1CC(=S)C1,8.1 ± 0.7
OC1=CCN1.S=C1C=CC1>>O=C1NC[C@H]1S[C@@H]1C=CC1,16.6 ± 0.7
OC1=CCN1.S=C1C=CC1>>O=C1NC[C@H]1[C@@H]1CCC1=S,19.5 ± 0.8
OC1=CCN1.S=C1C=CC1>>O=C1NC[C@H]1[C@H]1CCC1=S,20.3 ± 0.7
OC1=CCN1.S=C1C=CC1>>OC1=NC[C@H]1[C@@H]1CCC1=S,24.3 ± 0.7
COCCC(C)(N)CF>>C=CC(C)(N)CF.CO,72.0 ± 0.6
COCCC(C)(N)CF>>COCCC(C)([NH3+])[CH-]F,76.3 ± 0.6
COCCC(C)(N)CF>>C=O.CCC(C)(N)CF,90.2 ± 2.1
COCCC(C)(N)CF>>CC(=N)CF.CCOC,102.6 ± 0.6
COCCC(C)(N)CF>>CF.COCCC(C)=N,106.2 ± 0.6
COCCC(C)(N)CF>>C.COC/C=C(/N)CF,106.2 ± 0.6
CC(F)(/C=C/N)CS>>C[C@]1(F)CS[C@H](N)C1,37.6 ± 0.6
CC(F)(/C=C/N)CS>>C/C(F)=C/CN.C=S,50.8 ± 0.6
CC(F)(/C=C/N)CS>>C[C@]1(F)CS[C@H]1CN,58.8 ± 2.1
CC(F)(/C=C/N)CS>>CC/C(F)=C\C(N)S,84.2 ± 0.6
C=NC/C=C/N.CC(=O)N1NN1N=S>>C=NC/C=C/NC.O=CN1NN1N=S,102.0 ± 1.0
C=NC[C@H]1C[C@H](C)N[C@H](N)C1>>C=NC[C@H](CC=N)C[C@H](C)N,57.8 ± 0.8
C=NC[C@H]1C[C@H](C)N[C@H](N)C1>>C=NC[C@@H]1C=CN[C@@H](C)C1.N,72.8 ± 0.8
C=NC[C@H]1C[C@H](C)N[C@H](N)C1>>C=CCC(CN=C)CC(N)N,74.5 ± 0.8
C=NC[C@H]1C[C@H](C)N[C@H](N)C1>>C.C=NC[C@H]1CC=N[C@H](N)C1,89.2 ± 2.2
C=NC[C@H]1C[C@H](C)N[C@H](N)C1>>C=NC[C@@H](C)C[C@@H](N)/N=C/C,113.3 ± 0.8
NC1=CCCNC1(F)Cl>>Cl.NC1=CCCN=C1F,19.5 ± 0.6
NC1=CCCNC1(F)Cl>>F.NC1=CCCN=C1Cl,42.0 ± 0.6
NC1=CCCNC1(F)Cl>>N[C@]1(F)[C@H]2CCN[C@]21Cl,51.0 ± 0.6
NC1=CCCNC1(F)Cl>>N=C1CCCNC1(F)Cl,67.1 ± 0.6
NC1=CCCNC1(F)Cl>>Cl.NC1=C(F)NCC=C1,68.5 ± 0.6
NC1=CCCNC1(F)Cl>>C=C[C@H](N)[C@](F)(Cl)N=C,83.7 ± 0.7